[1,4] hydrogen shift: 12 computed examples (gas phase, electronic energies; closed-shell steps only)

reaction energy in kcal/mol
- CC(N)C(=C=N)C=C=N → C/C(N)=C(C#[NH+])\C=C\[NH-]: +17.8 ± 2.1
- C#CNC(=C)C#N → C#C[N-]C(=C)C#[NH+]: +55.8 ± 0.5
- CC1=C(C=S)NOC1C → CC1=C(C=[SH+])[N-]OC1C: +35.7 ± 2.1
- CCCN=C=C=N → CC/C=N\[C]C=N: +0.4 ± 0.5
- NNC(=S)C(F)=S → [NH2+]=N/C([S-])=C(/F)S: +22.9 ± 0.5
- CC(S)C/C(=N\[SiH3])N(C)C → [CH2-]/[N+](C)=C(/CC(C)S)N[SiH3]: +41.5 ± 0.7
- CS/C([O-])=C\CC#N → [CH2-]SC(=O)CCC#N: +22.0 ± 0.6
- C=C=CN(C)S → C=C/C=[N+](/C)[S-]: -20.4 ± 0.4
- CNS/C(N)=C\F → C/N=[S+]/[C-](N)CF: +10.8 ± 0.5
- CC1=C(N=N)C(F)C1 → C[C@H]1C[C@H](F)C1=[N+]=[N-]: -4.3 ± 0.6
- C=C=C1CCCN1CO → C=C[C-]1CCC/[N+]1=C\O: +13.8 ± 0.6
- C=C=CN(C)S → C=C[CH-][N+](=C)S: +15.2 ± 0.4